Isomers, calculated energies in eV (gas phase, no zero-point energy; best shapes found; ±0.02 eV)

C=C(SCC(C)=O)C(C)Cl < C/C(Cl)=C1\COC(C)CS1 < C=C(Cl)C(=C)SCC(C)O
0.00, 0.02, 0.61

---

C[C@@H]1NCC[C@H](C)N1 < C/C=N/C(C)CCN < C/C=N/C(C)NCC < C=CNC(C)CCN < C=C[C@H](C)N[C@H](C)N < C=CNCCC(C)N < C=CCCNC(C)N
0.00, 0.52, 0.67, 0.69, 0.79, 0.81, 0.85

---

C[C@@H]1N=C(F)N[C@@H]1C < C=C(F)/N=C/C(C)N < C[C@@H](N)[C@@H]1CC(F)=N1 < CC([NH3+])C1=N[C-](F)C1
0.00, 0.99, 1.01, 3.86

---

NC1NCC(=S)SCO1 < N[C@@H]1OCS[C@@]2(S)CN12 < NC(OCS)N1CC1=S < NC1OC[SH+]C2([S-])CN12
0.00, 0.90, 1.36, 2.83